Loss of acetaldehyde, calculated reaction energy (gas phase, electronic energies; products apart; closed-shell steps only)

(reaction energy; kJ/mol)
- C[C@H](O)N(N)[C@@H](C)O → CC(O)NN.CC=O: 54 ± 2
- CO[C@@](C)(N)N[C@H](C)O → CC=O.COC(C)(N)N: 57 ± 3
- COC(=O)OC(C)O → CC=O.COC(=O)O: 59 ± 1
- CCON1C(=O)NCC1C → CC1CNC(O)=N1.CC=O: -52 ± 3
- C=C(C1=C[C@@H]1C)[C@@H](C)O → C=C=C1CC1C.CC=O: 64 ± 2
- CCOCC(=O)SN → C=C(O)SN.CC=O: 96 ± 2
- CCOC(F)(F)N(C)C → CC=O.CN(C)C(F)F: 69 ± 3
- CC(O)CCNO → CC=O.CCNO: 61 ± 2
- C[C@@H](O)[C@H](CC(N)=O)SP → CC=O.NC(=O)CCSP: 69 ± 3
- CC[C@@](CO)(OC)[C@H](C)O → CC=O.CCC(CO)OC: 55 ± 2